Lowest calculated barriers found (electronic energies, gas phase; relative to the pair in contact; products in contact; closed-shell steps only; from a machine-learned potential, ±0.5 kcal/mol)

**C=C=[C-]C#N.CO**
1. C=C[C-](C#N)OC; ΔE = -9 kcal/mol, barrier 65 kcal/mol
2. C=C=CC#N.[CH2-]O; ΔE = 60 kcal/mol, barrier 79 kcal/mol
3. CC1=C=C1[N-]CO; ΔE = 31 kcal/mol, barrier 96 kcal/mol

**C1C[NH2+]1.C=N**
1. NC[NH+]1CC1; ΔE = -8 kcal/mol, barrier 18 kcal/mol